Addition, calculated barrier and reaction energy (gas phase, electronic energies; relative to separate molecules; closed-shell steps only)

barrier, reaction energy in kcal/mol
C#CC=O.CBC | CB(C)/C=C/C=O | 4.8 ± 0.5 | -54.8 ± 0.5
C#CC(N)=O.C=[N+](C)[O-] | C#CC(=O)NCN(C)O | 23.2 ± 0.6 | -19.6 ± 0.6
C#CS.CNC | [CH-]=C(S)[NH+](C)C | 26.3 ± 0.4 | +18.4 ± 0.4
C#CP(C)C.CC(=O)O | CC(=O)O/C=C/P(C)C | 29.7 ± 0.6 | -24.9 ± 0.6
C#CC1CC1.Oc1ccccc1 | O=C1C=CC=CC1/C=C/C1CC1 | 35.1 ± 0.5 | -16.3 ± 0.5
C/C=C1\SC1F.C=C(Cl)C(C)O | C=C[C@]1([C@@](C)(Cl)[C@@H](C)O)S[C@@H]1F | 37.2 ± 0.8 | -30.6 ± 0.8
Br.C#Cc1ccc(Cl)cc1 | C#C[C@@]1(Br)C=C[C@@H](Cl)C=C1 | 43.8 ± 0.8 | +20.1 ± 0.8
BO.C#Cc1ccc(N)cc1 | NC1=CCC(=C=CBO)C=C1 | 43.9 ± 0.8 | -7.3 ± 0.8
C#CC=C.O | C#CCCO | 56.0 ± 0.2 | -11.7 ± 0.2
C#CC#N.CC(=O)O | CC(O)(O)C#CC#N | 56.4 ± 0.6 | +2.7 ± 0.6
C#C[Si](C)(C)C.C1=CCC=C1 | C#C[Si](C)(C)CC1C=CCC1 | 56.9 ± 0.8 | -15.7 ± 0.8
C#C.Nc1ccccc1 | C#C[C@@H]1C=C[C@@H](N)C=C1 | 59.5 ± 0.7 | +15.2 ± 0.7
CC1=CN=NC1.CN(C)CO | C[C@H]1CN=N[C@@H]1OCN(C)C | 61.1 ± 0.8 | -12.2 ± 0.8
C#CC(=S)CC.N[C@H]1[C@@H]2CO[C@H]12 | CCC(S)=C=C[C@@H]1O[C@@H]2[C@@H](N)[C@@H]21 | 62.2 ± 0.8 | -25.4 ± 0.8
C#CC(C)C.c1ccoc1 | C#C[C@H](C)C[C@H]1C=CCO1 | 67.8 ± 0.4 | -3.8 ± 0.4